Calculated reactions (gas phase, electronic energies; ±0.7 kcal/mol)

C=C1N[S:1][CH:2]([F:3])C=C1N>>C=C1N[S+:1]([F:3])[CH:2]=C[C-]1N
broken C2–F3; formed S1–F3
activation energy 46.0 kcal/mol

C=C1NS[CH:1]([F:2])C=C1[NH2:3]>>C=C1NS[CH:1]=CC1=[NH:3].[FH:2]
broken C1–F2, N3–H4; formed F2–H4
activation energy 48.1 kcal/mol

NC1=[CH:2]C(F)SNC1=[CH2:1]>>NC1=C2NS[C@@H](F)[C@H:2]1[CH2:1]2
formed C1–C2
activation energy 69.8 kcal/mol